Calculated reactions, lowest barriers found (gas phase, no zero-point energy; reactants and products apart; closed-shell steps only; ±0.8 kcal/mol)

reactant: C=C(C)C(=C=N)CF
product: CC1=C(CF)C(=N)C1
barrier: 35 kcal/mol
reaction energy: -2 kcal/mol

reactant: C=C(C)C(=C=N)CF
product: CC(C)=C(C#N)CF
barrier: 40 kcal/mol
reaction energy: -25 kcal/mol

reactant: C=C(C)C(=C=N)CF
product: CC1=C(CF)[C]NC1
barrier: 44 kcal/mol
reaction energy: 11 kcal/mol

reactant: C=C(C)C(=C=N)CF
product: C=C(C)C(=C)C#N.F
barrier: 49 kcal/mol
reaction energy: -15 kcal/mol

reactant: C=C(C)C(=C=N)CF
product: C=C(C)C1(CF)C=N1
barrier: 63 kcal/mol
reaction energy: 19 kcal/mol

reactant: C=C(C)C(=C=N)CF
product: CC1=C[NH2+][C-]=C1CF
barrier: 74 kcal/mol
reaction energy: 35 kcal/mol

reactant: C=C(C)C(=C=N)CF
product: C=C=C.NC#CCF
barrier: 80 kcal/mol
reaction energy: 54 kcal/mol

* * *

reactant: C=COC(/C=C/S(C)=O)CF
product: CS(=O)C(/C=C/CF)CC=O
barrier: 33 kcal/mol
reaction energy: -18 kcal/mol

reactant: C=COC(/C=C/S(C)=O)CF
product: CC=O.CS(=O)/C=C/C=C/F
barrier: 52 kcal/mol
reaction energy: 2 kcal/mol

reactant: C=COC(/C=C/S(C)=O)CF
product: C=COC(/C=C/[S+]([CH2-])O)CF
barrier: 54 kcal/mol
reaction energy: 32 kcal/mol

reactant: C=COC(/C=C/S(C)=O)CF
product: C=COC(=C)/C=C/S(C)=O.F
barrier: 65 kcal/mol
reaction energy: 5 kcal/mol

reactant: C=COC(/C=C/S(C)=O)CF
product: C=COC1C(F)C1[CH-][S+](C)O
barrier: 72 kcal/mol
reaction energy: 36 kcal/mol

reactant: C=COC(/C=C/S(C)=O)CF
product: C=CO.CS(=O)C=C=CCF
barrier: 82 kcal/mol
reaction energy: 28 kcal/mol

* * *

reactant: C=NCN(C)C.O/C=C/C(F)=S
product: CN(C)C/N=C\C(O)/C=C(\F)S
barrier: 64 kcal/mol
reaction energy: -7 kcal/mol

reactant: C=NCN(C)C.O/C=C/C(F)=S
product: C=N[C@@H]([C@@H](O)CC(F)=S)N(C)C
barrier: 72 kcal/mol
reaction energy: -20 kcal/mol